Easiest calculated reactions found for Fc1ccc(CBr)cc1, by partner (gas phase, no zero-point energy; relative to the pair in contact; products in contact; machine-learned potential, ±4 kJ/mol)

| partner | products | barrier (kJ/mol) | reaction energy (kJ/mol) |
|---|---|---|---|
| nitronium | O=[N+]1O[C@]2(F)C=C[C@@]1(CBr)C=C2 | 40 | 30 |
| bromide | C=C1C=CC(F)(Br)C=C1.[Br-] | 121 | 114 |
| hydronium | Br.O.[CH2+]c1ccc(F)cc1 | 19 | 17 |
| cyanomethanide | C=C1C=CC(F)=CC1CC#N.[Br-] | 46 | -125 |
| cyanide | N#CCc1ccc(F)cc1.[Br-] | 38 | -162 |
| acetate | CC(=O)OCc1ccc(F)cc1.[Br-] | 43 | -72 |